Computed reactions, easiest found (gas phase, no zero-point energy; relative to separate molecules; products apart, ions in contact; ±3 kJ/mol)

**CC(C)(C)[NH+]=C=NCN**

| product | reaction energy (kJ/mol) | barrier (kJ/mol) |
|---|---|---|
| CC(C)(C)N=C=NC[NH3+] | 0 | 126 |
| CC(C)C[NH+]=C=NCN | 25 | 203 |
| C.CC(C)=[N+]=C=NCN | 69 | 311 |
| CC(C)=[NH+][C]N(C)CN | 75 | 370 |

---

**CBC.OCCCCl**

| product | reaction energy (kJ/mol) | barrier (kJ/mol) |
|---|---|---|
| CB(C)C(O)CCCl.[H][H] | 19 | 146 |
| C.CBC(Cl)CCO | -8 | 156 |
| CB(C)Cl.CCCO | -160 | 202 |